Calculated reaction energies (electronic energies, gas phase; products apart; closed-shell steps only; machine-learned potential, ±0.6 kcal/mol)

Reactant: COCCCO[N+](=O)[O-]
Product: COCCC=O.O=NO
Reaction energy: -17.2 kcal/mol

Reactant: COCCCO[N+](=O)[O-]
Product: C=CCOC.O=[N+]([O-])O
Reaction energy: 19.4 kcal/mol

Reactant: COCCCO[N+](=O)[O-]
Product: C[O+]([O-])CCCON=O
Reaction energy: 70.6 kcal/mol

Reactant: CC(O[N+](=O)[O-])B(O)O
Product: CC(ON=O)OB(O)O
Reaction energy: -55.5 kcal/mol

Reactant: CC(O[N+](=O)[O-])B(O)O
Product: CC(=O)B(O)O.O=NO
Reaction energy: -18.9 kcal/mol

Reactant: CC(O[N+](=O)[O-])B(O)O
Product: C=CB(O)O.O=[N+]([O-])O
Reaction energy: 18.0 kcal/mol

Reactant: CC(O[N+](=O)[O-])B(O)O
Product: CC(O)B(O)O[N+](=O)[O-]
Reaction energy: 11.8 kcal/mol

Reactant: C#CCCCO[N+](=O)[O-]
Product: C#CCCC=O.O=NO
Reaction energy: -17.9 kcal/mol

Reactant: C#CCCCO[N+](=O)[O-]
Product: C#CCC=C.O=[N+]([O-])O
Reaction energy: 18.4 kcal/mol

Reactant: C#CCCCO[N+](=O)[O-]
Product: C#CC1CCON(O)O1
Reaction energy: 11.4 kcal/mol

Reactant: O=[N+]([O-])OCCCc1ccccc1
Product: O=CCCc1ccccc1.O=NO
Reaction energy: -17.3 kcal/mol

Reactant: O=[N+]([O-])OCCCc1ccccc1
Product: C=CCc1ccccc1.O=[N+]([O-])O
Reaction energy: 18.6 kcal/mol